Computed reactant, transition state and product (gas phase, electronic energies; from a machine-learned potential, ±0.5 kcal/mol)

CC(C)=C(C)[C@@H](F)[C@H](N)S → CC(C)=C(C)[C@@H](F)[C@H]([NH3+])[S-] ([1,3] hydrogen shift)

Reactant (Å):
C 1.2 1.3 -1.4
C 0.2 0.2 -1.4
C 0.2 -0.6 -2.7
C -0.7 -0.1 -0.4
C -1.7 -1.2 -0.4
C -0.6 0.7 0.9
F -1.8 0.5 1.6
C 0.5 0.4 1.8
N 0.5 -1.0 2.3
S 0.5 1.5 3.2
H 1.1 1.9 -2.3
H 1.1 2.0 -0.5
H 2.2 0.9 -1.3
H -0.4 -1.5 -2.7
H 1.3 -0.9 -2.9
H -0.1 0.0 -3.5
H -2.7 -0.8 -0.4
H -1.6 -1.9 -1.3
H -1.6 -1.8 0.5
H -0.6 1.8 0.6
H 1.4 0.5 1.2
H -0.3 -1.2 2.8
H 0.6 -1.7 1.5
H 1.7 1.1 3.7

Transition state (Å), 31 kcal/mol above it:
C 1.0 1.4 -1.5
C 0.1 0.2 -1.4
C 0.2 -0.6 -2.7
C -0.6 -0.1 -0.4
C -1.6 -1.3 -0.3
C -0.6 0.8 0.9
F -1.7 0.5 1.7
C 0.7 0.5 1.7
N 0.5 -0.8 2.5
S 1.0 1.6 3.1
H 0.9 2.0 -2.4
H 0.9 2.1 -0.6
H 2.1 1.1 -1.5
H -0.4 -1.5 -2.7
H 1.2 -0.8 -3.0
H -0.2 0.1 -3.6
H -2.6 -1.0 -0.2
H -1.5 -1.9 -1.2
H -1.3 -1.9 0.6
H -0.6 1.8 0.6
H 1.5 0.4 1.1
H -0.5 -1.0 2.7
H 1.0 -1.6 2.2
H 0.9 -0.0 3.5

Product (Å), at 21 kcal/mol:
C 1.1 1.4 -1.4
C 0.2 0.2 -1.4
C 0.4 -0.6 -2.7
C -0.6 -0.1 -0.4
C -1.5 -1.3 -0.4
C -0.7 0.8 0.8
F -1.8 0.4 1.6
C 0.6 0.6 1.8
N 0.3 -0.7 2.6
S 0.8 1.9 2.9
H 0.9 2.0 -2.3
H 1.0 2.1 -0.5
H 2.1 1.2 -1.5
H -0.2 -1.5 -2.7
H 1.4 -0.8 -2.8
H 0.1 -0.0 -3.5
H -2.5 -1.0 -0.3
H -1.4 -2.0 -1.3
H -1.3 -2.0 0.5
H -0.8 1.8 0.6
H 1.4 0.4 1.1
H -0.6 -0.5 3.0
H 0.3 -1.5 2.0
H 1.1 -0.7 3.3

Changing bonds at start, saddle and product (Å; atoms numbered as listed): S10-H24 1.34, 1.69, 2.61; N9-H24 2.76, 1.27, 1.02


C=C(CO)CCO → C=C(C)CO.C=O (loss of formaldehyde)

Reactant (Å):
C -0.1 1.8 -0.7
C 0.0 0.7 0.1
C 1.3 0.4 0.9
O 0.9 0.1 2.2
C -1.1 -0.3 0.1
C -0.6 -1.6 -0.6
O -0.3 -1.4 -1.9
H 0.7 2.6 -0.7
H -0.9 2.0 -1.3
H 1.8 -0.4 0.4
H 1.9 1.3 0.9
H 1.6 -0.2 2.7
H -2.0 0.1 -0.4
H -1.3 -0.5 1.2
H -1.5 -2.3 -0.6
H 0.2 -2.0 -0.0
H 0.2 -0.6 -2.0

Transition state (Å), 43 kcal/mol above it:
C 0.1 1.3 -1.1
C -0.0 0.7 0.2
C 1.2 0.5 1.0
O 0.9 -0.2 2.2
C -1.2 -0.1 0.4
C -0.6 -1.6 -0.7
O -0.2 -1.2 -1.9
H 1.0 1.8 -1.3
H -0.8 1.7 -1.5
H 1.9 0.0 0.4
H 1.6 1.5 1.3
H 1.7 -0.3 2.7
H -2.1 0.2 -0.1
H -1.3 -0.6 1.4
H -1.6 -2.0 -0.6
H 0.1 -2.0 -0.0
H 0.1 0.2 -1.7

Product (Å), at 14 kcal/mol:
C -0.1 1.4 -1.1
C -0.2 0.8 0.2
C 1.2 0.4 0.7
O 1.0 -0.4 1.9
C -1.3 0.5 0.8
C -0.3 -2.2 -0.7
O 0.6 -2.0 -1.6
H 0.5 2.3 -1.1
H -1.1 1.8 -1.5
H 1.7 -0.2 -0.0
H 1.7 1.3 1.0
H 1.9 -0.6 2.3
H -2.3 0.8 0.4
H -1.3 -0.0 1.8
H -1.3 -2.3 -1.0
H 0.0 -2.3 0.3
H 0.3 0.8 -1.9

Changing bonds at start, saddle and product (Å; atoms numbered as listed): C5-C6 1.52, 1.88, 3.28; O7-H17 0.96, 1.38, 2.78; C1-H17 2.76, 1.26, 1.09